Computed reactions, easiest found (electronic energies, gas phase; products apart; closed-shell steps only)

CO/C=C\Cl
* [CH2-]/[O+]=C\CCl, barrier 63.0 ± 0.4 kcal/mol; energy change 43.4 ± 0.4 kcal/mol
* CC(Cl)C=O, barrier 78.8 ± 2.0 kcal/mol; energy change -22.0 ± 0.3 kcal/mol
* C=CCl.C=O, barrier 80.0 ± 2.0 kcal/mol; energy change 10.8 ± 0.3 kcal/mol

---

C=C(C)/C(=C/Br)CCF
* CC1=C(CCF)C(Br)C1, barrier 37.5 ± 0.6 kcal/mol; energy change 3.1 ± 0.6 kcal/mol
* C=C/C(=C\Br)C(=C)C.F, barrier 62.3 ± 0.6 kcal/mol; energy change 12.3 ± 0.6 kcal/mol

---

CN[C@@]1(C)[C@@H](C)C(N)=CN1C
* C/N=C(\C)C(C)/C(N)=C\NC, barrier 51.0 ± 0.8 kcal/mol; energy change 6.4 ± 0.8 kcal/mol
* CN[C@@]1(C)[C@@H](C)C(=N)CN1C, barrier 75.2 ± 0.8 kcal/mol; energy change -4.0 ± 0.8 kcal/mol
* CCC(C)(NC)N(C)C=C=N, barrier 107.3 ± 0.8 kcal/mol; energy change 28.8 ± 0.8 kcal/mol